Calculated reactions, lowest barriers found (gas phase, no zero-point energy; products apart; closed-shell steps only; ±2 kJ/mol)

Reactions of CCOCCNO
  CCOCC[NH2+][O-]   ΔE = 88 kJ/mol   barrier 213 kJ/mol
  CCOCC=N.O   ΔE = -101 kJ/mol   barrier 261 kJ/mol